[R]C1CO1 with hydroxylamine: calculated barriers for 5 substituents R (gas phase, electronic energies; relative to separate molecules; closed-shell steps only; lowest routes found; ±0.5 kcal/mol)

R = acetyl: CC(=O)C1CO1.NO → CC(=O)C(O)CON

| R | barrier relative to R = H (kcal/mol) | reaction energy (kcal/mol) |
|---|---|---|
| H | 0.0 | -27.5 |
| aminomethyl | -1.7 | -28.5 |
| acetyl | -0.5 | -30.5 |
| isopropyl | -1.7 | -26.9 |
| chloromethyl | -4.8 | -29.8 |
(R = H: 50.5 kcal/mol)